Loss of hydrogen sulfide: 10 computed examples (gas phase, electronic energies; products apart; closed-shell steps only)

barrier, reaction energy in kcal/mol
- CC/C=N\C(=O)NCS → C=NC(=O)/N=C\CC.S: 61.8 ± 0.7, 30.6 ± 0.6
- C=N[C@]([SiH3])(OC)[C@@H](N)[C@@H](C)S → C=C[C@H](N)[C@]([SiH3])(N=C)OC.S: 68.6 ± 0.8, 21.7 ± 0.8
- C=CC(=O)N(C)NC(C)S → C=CC(=O)N(C)/N=C\C.S: 49.8 ± 0.7, 14.9 ± 0.7
- CC(S)/C(F)=N\N → C/C=C(\F)N=N.S: 44.6 ± 0.5, 24.9 ± 0.5
- C[C@H](CN)[C@@](N)(S)CO → CC(CN)C(=N)CO.S: 47.6 ± 0.6, 14.5 ± 0.6
- CC(C)(CN)C(=O)C(=N)S → CC(C)(CN)C(=O)C#N.S: 61.9 ± 0.7, 9.9 ± 0.7
- CCCOC(C)S → C=COCCC.S: 57.4 ± 0.5, 20.6 ± 0.5
- O[C]CS → C=C=O.S: 19.1 ± 0.4, -30.8 ± 0.3
- C/C(S)=C(\C)NCC=O → C=C=C(C)NCC=O.S: 80.9 ± 0.6, 34.2 ± 0.6
- CC(O)CC/C(=C\O)C(S)S → CC(O)CC/C(C=S)=C\O.S: 44.5 ± 0.8, 10.8 ± 0.8